Loss of hydrogen sulfide, calculated (electronic energies, gas phase; products apart; closed-shell steps only)

(reaction energy, barrier; kcal/mol)
- CC(C)[C@]1(S)O[C@@]1(C)O → CC(=O)C(=O)C(C)C.S: -5.0 ± 0.6, 24.9 ± 0.6
- C=CC(C)(S)/C(=C\N)CO → C=C/C(C)=C(\C=N)CO.S: 13.2 ± 0.7, 32.2 ± 0.7
- C[C@H]1C=N[C@](C)(S)SB1O → CC1=CN=C(C)SB1O.S: 2.4 ± 0.7, 35.1 ± 0.7
- NSCCC(O)(F)S → NSCCC(=O)F.S: 0.1 ± 0.6, 46.0 ± 0.6
- CC[C@H]1OC=C=C(Cl)[C@]1(O)S → CCC1OC=C=C(Cl)C1=O.S: 11.3 ± 0.8, 50.7 ± 2.2
- CC(C)=C(CS)ON → C=C(C)C(=C)ON.S: 17.0 ± 0.6, 53.3 ± 0.6
- CCOC(S)CC → C/C=C/OCC.S: 20.1 ± 0.5, 58.2 ± 0.5
- CCCC(C)C(C)(C)S → CCCC(C)=C(C)C.S: 18.8 ± 0.6, 65.7 ± 0.6
- CC[C@H](O)[C@H](S)CCCl → CCC(O)/C=C/CCl.S: 22.3 ± 0.6, 69.9 ± 0.6
- CCP(S)CS → C/C=P/CS.S: 38.4 ± 0.4, 70.4 ± 0.4
- C/C=C(O)/C(=N\O)C(S)CC → C/C=C(O)/C(=C/CC)N=O.S: 36.2 ± 0.8, 70.8 ± 0.8
- CC[C@](C)(F)[C@H](CS)[C@@H](C)F → C=C([C@@H](C)F)[C@@](C)(F)CC.S: 20.4 ± 0.8, 70.8 ± 0.8